Isomers, calculated energies in kJ/mol (gas phase, electronic energies; best shapes found; ±2 kJ/mol)

| isomer | energy |
|---|---|
| CN/C(C)=C(\C)C(C)=O | 0 |
| C/N=C(C)/C=C(\C)OC | 80 |
| C/N=C(C)/C=C(/C)OC | 93 |
| CNC(C)=C=C(C)OC | 146 |
| C=C(/[C-]=C(/C)[NH2+]C)OC | 363 |

| isomer | energy |
|---|---|
| CN1C[C@@H]2C[C@@H]2C1=O | 0 |
| CN1C=CCC=C1O | 63 |
| C[C@@]1(O)[C@H]2CC=CN21 | 114 |
| C[N+]1=CCCC=C1[O-] | 121 |
| C[NH+]1C=CCC=C1[O-] | 152 |
| C[NH+]1C=C[CH-]C=C1O | 252 |